Lowest calculated barriers found (gas phase, no zero-point energy; products apart; from a machine-learned potential, ±0.7 kcal/mol)

From CCC[C@@H](N)[C@@H](S)C(=O)F
- CCCC=N.O/C(F)=C\S: energy change 39.8 kcal/mol; Ea = 41.6 kcal/mol